[R]C=CC=CC=O ([1,5] hydrogen shift): calculated barriers against R (gas phase, no zero-point energy; lowest routes found; ±0.6 kcal/mol)

R = fluoromethyl: O=C/C=C\C=C\CF → O/C=C\C=C=CCF

R,barrier / kcal/mol,reaction energy / kcal/mol
vinyl,40.8,20.4
fluoromethyl,40.8,19.4
dihydroxyboryl,40.3,14.9
2-furyl,40.7,21.2
aminomethyl,41.1,19.1